Easiest calculated reactions found for COC(=O)/C=C/C1CCC1, by partner (gas phase, no zero-point energy; relative to separate molecules; machine-learned potential)

hydroxyborane: COC(=O)C(BO)CC1CCC1, barrier 12 ± 1 kcal/mol, ΔE -31 ± 1 kcal/mol
phosphaethene: COC1=CC(C2CCC2)CPO1, barrier 18 ± 1 kcal/mol, ΔE -25 ± 1 kcal/mol
hydrogen fluoride: COC(O)(F)/C=C/C1CCC1, barrier 33 ± 1 kcal/mol, ΔE 6 ± 1 kcal/mol
hydrogen chloride: COC(=O)CC(Cl)C1CCC1, barrier 36 ± 1 kcal/mol, ΔE -18 ± 1 kcal/mol
acetic acid: COC(=O)C(CC1CCC1)OC(C)=O, barrier 44 ± 1 kcal/mol, ΔE -12 ± 1 kcal/mol
phosphine: COC(=O)C(P)CC1CCC1, barrier 46 ± 2 kcal/mol, ΔE -22 ± 1 kcal/mol
methanol: COC(=O)CC(OC)C1CCC1, barrier 46 ± 1 kcal/mol, ΔE -15 ± 1 kcal/mol
formic acid: COC(=O)CC(OC=O)C1CCC1, barrier 48 ± 1 kcal/mol, ΔE -14 ± 1 kcal/mol
water: COC(=O)CC(O)C1CCC1, barrier 49 ± 1 kcal/mol, ΔE -14 ± 1 kcal/mol